Loss of water: 6 computed examples (electronic energies, gas phase; products apart; closed-shell steps only; machine-learned potential, ±0.7 kcal/mol)

(barrier, reaction energy; kcal/mol)
C=C(CC(O)(S)CN)SC | C=C(/C=C(\S)CN)SC.O | 71.6 | 14.4
CC(O)CSSC(C)C | C=CCSSC(C)C.O | 71.6 | 16.2
CNP(C)C/C(C)=C\C(O)S | CNP(C)C/C(C)=C\C=S.O | 41.8 | 6.8
C[C@@H]1CN[C@](C)(O)C1 | CC1=NCC(C)C1.O | 46.4 | 6.4
CC#CCCCC(C)(O)Cl | C=C(Cl)CCCC#CC.O | 75.5 | 18.5
C[C@@H]1ON=CC[C@H]1O | CC1=CCC=NO1.O | 77.2 | 8.9